Isomers, calculated energies in kJ/mol (gas phase, no zero-point energy; best shapes found; from a machine-learned potential, ±1.6 kJ/mol)

CC(C)=C(C=O)C(C)C < CC(C)C(=C=O)C(C)C < CC(C)[C@@]1(C=O)C[C@@H]1C < CC(C)C1=C(O)CC1C < CC(C)C#COC(C)C
0, 7, 25, 51, 151

---

[C-]#[N+]CC/C(C)=C/CC < CCC1=C=NCCC1C < CC[C@@H]1C#[N+][CH-]C[C@@H]1C
0, 74, 134

---

N/C(O)=N\S < NC(=S)NO < N/C(S)=N\O < [NH3+]/C([S-])=N\O
0, 99, 125, 215

---

C[SiH](C)OC(S)SN < C[SiH](N)COC(S)S < C[SiH2]COC(S)SN < C[SiH2]OC[SH+][CH-]SN
0, 62, 195, 269